Loss of ammonia, calculated reaction energy and barrier (electronic energies, gas phase; products apart; closed-shell steps only; machine-learned potential)

reaction energy, barrier in eV
C[C@H]1O[C@@]1(F)NSN>>C[C@H]1O[C@@]1(F)N=S.N  1.49 ± 0.09  2.31 ± 0.02
C/C(Cl)=C1\CSC1(C)N>>C=C(Cl)C1=C(C)SC1.N  0.71 ± 0.03  3.16 ± 0.03
C=N/C(CNN)=C(/C)F>>C=N/C(C=N)=C(/C)F.N  -0.67 ± 0.03  2.67 ± 0.03
C[C@H](N)[C@@](C)(S)BO>>C=CC(C)(S)BO.N  0.72 ± 0.02  3.11 ± 0.02
C=C([C@H](C)N)[C@H](C)C=N>>C=CC(=C)C(C)C=N.N  0.58 ± 0.03  3.24 ± 0.03
C=C[C@](C)(N)[C@@H](F)CCS>>C=CC(=C)C(F)CCS.N  0.65 ± 0.03  3.15 ± 0.03
C=CC(C)(N)/C=N/C>>C=C/C(C)=C\N=C.N  0.44 ± 0.02  3.47 ± 0.02
CCC(C)C(N)(N)CC>>CCC(=N)C(C)CC.N  0.39 ± 0.03  2.42 ± 0.03
CC[C@H]1[C@@H](O)[C@H](N)N[C@@H]1C>>CC[C@H]1[C@@H](O)C=N[C@@H]1C.N  0.46 ± 0.03  2.61 ± 0.03
C/C(=C\[SiH3])C(C)(N)C#CO>>C=C(C#CO)/C(C)=C/[SiH3].N  0.42 ± 0.03  3.14 ± 0.03